Calculated relative energies of isomers, kcal/mol (gas phase, electronic energies; best shapes found; from a machine-learned potential)

| isomer | energy |
|---|---|
| C=C1CC(CC)/C1=C\O | 0 |
| C=C1CC(O)/C1=C/CC | 1 ± 1 |
| C=C1CC(O)/C1=C\CC | 1 ± 1 |
| CC[C@@H]1CC2=C1[C@@H](O)C2 | 40 ± 1 |

| isomer | energy |
|---|---|
| CC(C)(C)C[C@H]1CO[C@@H]2C[C@H]12 | 0 |
| C=C(C/C=C/C(C)(C)C)OC | 2 ± 1 |
| C=C(/C=C/C(C)(C)C)COC | 5 ± 1 |
| CO[C@@H]1C[C@@H]1/C=C/C(C)(C)C | 14 ± 1 |

| isomer | energy |
|---|---|
| C/C=C/C=C(/C)c1cccs1 | 0 |
| C=C(/C=C/C)Cc1cccs1 | 4 ± 1 |
| C=C(C/C=C/C)c1cccs1 | 6 ± 1 |
| C/C=C/[C@@H]1C[C@@H]1c1cccs1 | 13 ± 1 |
| CC[C@H]1[C@@H]2C[C@]12c1cccs1 | 29 ± 1 |

| isomer | energy |
|---|---|
| CC1(C)CC=C(P)C1 | 0 |
| CC(C)(C)CC=C=P | 24 ± 1 |
| CC(C)(C)CC#CP | 25 ± 1 |

| isomer | energy |
|---|---|
| C1C[C@@H]2CC[C@@H](N2)O1 | 0 |
| CCC1CCOC=N1 | 2 ± 1 |
| O=CCC1CCCN1 | 4 ± 1 |
| OCCC1CCC=N1 | 5 ± 1 |
| [C-]#[N+]C(CC)CCO | 22 ± 1 |
| OCCC1CC[C]N1 | 40 ± 1 |

| isomer | energy |
|---|---|
| C/C=N\C=C\C | 0 |
| C=CC/N=C\C | 6 ± 1 |
| C=CN1CC1C | 18 ± 1 |
| C=C[CH-]/[NH+]=C\C | 26 ± 1 |
| C=CCN[C]C | 37 ± 1 |

| isomer | energy |
|---|---|
| CC[C@@]1(C)O[C@H](C)O[C@@H]1C | 0 |
| CCOC(C)(CC)C(C)=O | 6 ± 1 |
| CCOCC(C)(C)C(C)=O | 7 ± 1 |
| C=C(O)C(C)(CC)OCC | 19 ± 1 |

| isomer | energy |
|---|---|
| N#CC1CSC=C(N=S)C1 | 0 |
| C1S[C@@H]2C3=NSN=C2[C@@H]1C3 | 33 ± 2 |
| C1SC2C3=N[S+]4[C-](C1C3)N24 | 71 ± 2 |

| isomer | energy |
|---|---|
| CC(=O)/C=C/[C@@H]1C[C@H]1C1CC1 | 0 |
| OC/C=C/C=C1\CC1C1CC1 | 26 ± 1 |
| C(=C\[C@@H]1C[C@H]1C1CC1)/[C@@H]1CO1 | 30 ± 1 |

| isomer | energy |
|---|---|
| C[C@@H]1C(=O)CO[C@H]1F | 0 |
| COC(=O)/C(C)=C/F | 4 ± 1 |
| COC(F)C(C)=C=O | 24 ± 1 |
| COC(F)C1=C(O)C1 | 66 ± 1 |